Computed reactions, easiest found (gas phase, no zero-point energy; reactants and products apart; closed-shell steps only; from a machine-learned potential)

reaction, reaction energy, barrier (kJ/mol)
CC(C)C=C=N.CC1=NC#S#C1>>CC1=N[C@@H]2S[C@]12C[C@H](C)C=C=N  -265 ± 9  213 ± 9
CC/C(Cl)=C(/C)CN>>CC=C=C(C)CN.Cl  +123 ± 2  271 ± 2
CC/C(Cl)=C(/C)CN>>C=C(C)C(N)(Cl)CC  -28 ± 2  296 ± 9
CC/C(Cl)=C(/C)CN>>CC[C@@H](Cl)[C@@]1(C)CN1  +37 ± 2  326 ± 2
C=NSC1(O)CC(=C)S1>>C=NSC(=O)CC(=C)S  -48 ± 3  129 ± 3
C=NSC1(O)CC(=C)S1>>C=N.O=C1CC(=S)CS1  -70 ± 3  132 ± 3
C=NSC1(O)CC(=C)S1>>C=NSC(=O)CC(C)=S  -64 ± 3  134 ± 3
C=NSC1(O)CC(=C)S1>>C=C=S.C=NSC(=C)O  +112 ± 3  164 ± 3
C=NSC1(O)CC(=C)S1>>C=NSC(=O)SC(=C)C  -54 ± 3  366 ± 3